Calculated reaction path (electronic energies, gas phase; ±0.6 kcal/mol)

O=CCC1=CN1O → O=CCC1(O)C=N1 ([1,3] shift of a group)

12
reactant, positions in Å
O -0.47 -1.93 2.17
C -0.00 -1.31 1.25
C 0.09 0.21 1.25
C -0.17 0.77 -0.08
C -0.82 1.30 -1.05
N 0.53 0.82 -1.36
O 0.37 -0.54 -1.96
H 0.41 -1.81 0.36
H -0.62 0.60 1.99
H 1.10 0.48 1.56
H -1.64 1.75 -1.57
H 1.12 -0.57 -2.56

12
transition state, 21 kcal/mol above the reactant
O -0.91 -1.71 1.97
C -0.15 -1.27 1.15
C 0.24 0.20 1.11
C -0.16 0.81 -0.16
C -0.96 1.31 -1.09
N 0.38 1.45 -1.24
O 0.57 -0.52 -1.67
H 0.32 -1.89 0.37
H -0.26 0.71 1.93
H 1.32 0.29 1.21
H -1.86 1.41 -1.66
H 1.37 -1.02 -1.92

12
product, -53 kcal/mol relative to the reactant
O -1.18 -1.31 2.08
C -0.37 -1.25 1.19
C 0.36 0.02 0.82
C 0.14 0.37 -0.63
C -0.92 1.21 -1.10
N 0.18 1.83 -1.02
O 0.68 -0.53 -1.53
H -0.12 -2.13 0.58
H 0.02 0.83 1.47
H 1.43 -0.13 0.98
H -1.94 1.39 -1.40
H 1.64 -0.53 -1.43

Bond lengths, start to saddle to product (Å; atoms in order): N6-O7 1.50, 2.02, 2.47; C4-O7 2.35, 2.13, 1.39


C=C(O)/C(=C/F)CNN → NNCC1=C(O)CC1F (ring closure (ring of 4))

18
reactant, positions in Å
C 0.39 1.22 -2.58
C -0.06 0.51 -1.54
O -1.29 -0.08 -1.59
C 0.69 0.32 -0.28
C 1.99 0.06 -0.33
F 2.71 -0.11 0.79
C -0.09 0.34 1.00
N -0.91 -0.87 1.06
N -1.76 -0.84 2.20
H 1.33 1.75 -2.51
H -0.20 1.30 -3.48
H -1.43 -0.54 -0.74
H 2.58 -0.05 -1.23
H -0.78 1.19 1.02
H 0.58 0.43 1.86
H -0.29 -1.67 1.09
H -2.55 -1.45 2.02
H -1.28 -1.18 3.02

18
transition state, 36 kcal/mol above the reactant
C 0.78 1.08 -2.34
C -0.13 0.56 -1.40
O -1.38 0.15 -1.69
C 0.53 0.41 -0.20
C 1.87 0.37 -0.63
F 2.83 0.94 0.14
C -0.08 0.23 1.15
N -1.06 -0.86 1.02
N -1.80 -0.99 2.24
H 1.22 2.04 -2.14
H 0.72 0.79 -3.39
H -1.70 -0.32 -0.89
H 2.30 -0.42 -1.23
H -0.64 1.11 1.47
H 0.68 0.02 1.91
H -0.55 -1.72 0.81
H -2.67 -1.47 2.02
H -1.30 -1.56 2.91

18
product, 4 kcal/mol relative to the reactant
C 1.08 0.90 -2.12
C -0.14 0.53 -1.33
O -1.39 0.33 -1.75
C 0.48 0.41 -0.14
C 1.81 0.70 -0.76
F 2.45 1.85 -0.30
C -0.03 0.01 1.20
N -1.23 -0.81 0.99
N -1.83 -1.11 2.25
H 1.11 1.93 -2.47
H 1.36 0.22 -2.92
H -1.89 0.03 -0.97
H 2.55 -0.09 -0.75
H -0.33 0.87 1.79
H 0.75 -0.52 1.77
H -0.94 -1.66 0.52
H -2.80 -1.34 2.08
H -1.38 -1.92 2.68

Bond lengths, start to saddle to product (Å; atoms in order): C1-C5 3.00, 2.15, 1.56